Loss of carbon dioxide, calculated reaction energy and barrier (gas phase, electronic energies; products apart; closed-shell steps only; from a machine-learned potential, ±0.6 kcal/mol)

reaction energy, barrier in kcal/mol
- CC(O)/C=C\C(=O)O → C=CC(C)O.O=C=O: -3, 74
- O=C(O)C(O)/C=C/[SiH3] → O/C=C/C[SiH3].O=C=O: -6, 41
- C=C1O[C@@](C)(Cl)C[C@H]1C(=O)O → CC1=CCC(C)(Cl)O1.O=C=O: -9, 30
- CC/C=C/C(O)C(=O)O → CCC/C=C/O.O=C=O: -6, 42
- NC/C=C/C(O)C(=O)O → NCC/C=C/O.O=C=O: -6, 42
- C=N/C=C/C(C)C(=O)O → C=[NH+][CH-]/C=C\C.O=C=O: +21, 53
- O=C(O)C/C=C\CO → C=CCCO.O=C=O: -6, 47
- C=CC(SC#N)C(=O)O → C/C=C\SC#N.O=C=O: -9, 46
- CP(C)C(O)/C=C/C(=O)O → C=CC(O)P(C)C.O=C=O: -1, 72
- C=CC(O)C(=O)O → C/C=C\O.O=C=O: -9, 46
- O=C(O)C/C=C\C(O)C(F)F → C=CCC(O)C(F)F.O=C=O: -5, 48
- O=C(O)C(O)/C=C/[SiH3] → O=C=O.OC/C=C/[SiH3]: -3, 82